Calculated reactions (electronic energies, gas phase; machine-learned potential)

reactant: O=CCC1(C=O)CCSCC1
product: OC1OC=CC12CCSCC2
barrier: 46.0 ± 0.8 kcal/mol

reactant: O=CCC1(C=O)CCSCC1
product: C=O.O=CCC1=CCSCC1
barrier: 75.7 ± 0.8 kcal/mol

reactant: O=CCC1(C=O)CCSCC1
product: C=C=O.O=CC1CCSCC1
barrier: 76.7 ± 2.1 kcal/mol

reactant: O=CCC1(C=O)CCSCC1
product: C=CC(C=O)(CC=O)CCS
barrier: 80.2 ± 2.2 kcal/mol

reactant: O=CCC1(C=O)CCSCC1
product: O=C[C@]12CCS[C@H](C1)[C@H](O)C2
barrier: 81.8 ± 0.8 kcal/mol

reactant: O=CCC1(C=O)CCSCC1
product: O=C[C@]12CCO[C@H](C1)SCC2
barrier: 82.6 ± 2.1 kcal/mol